Calculated reactions, lowest barriers found (electronic energies, gas phase; products apart; closed-shell steps only)

product, barrier, reaction energy (kJ/mol)

Start: C=C[C@H](O[C@H](C)Cl)SN
C/C=C/SN.CC(=O)Cl	170 ± 3	-11 ± 3
C[C@H](Cl)O[C@H]1CCNS1	254 ± 3	-49 ± 3

---

Start: C#CCC1(C)C=C(N)C1
C#CC/C(C)=C\C(=C)N	156 ± 3	-27 ± 3  (ring opening)
C=C=CC1(N)C=C(C)C1	189 ± 3	18 ± 3  ([3,3] sigmatropic shift)
C=C=C.CC1=CC(N)=C1	321 ± 3	240 ± 3
C#CCC(C)(C)C=C=N	386 ± 3	2 ± 3

---

Start: C=C/C(=N\C(F)=C(\C)Cl)NN
CC1(Cl)CC=C(NN)N=C1F	130 ± 3	-83 ± 3  (ring closure (ring of 6))
CC(Cl)=C=N/C(=C\CF)NN	219 ± 3	91 ± 3  ([1,5] shift of a group)
C=C=C(N=C=C(C)Cl)NN.F	259 ± 3	211 ± 3  (loss of hydrogen fluoride)

---

Start: CC[C@]1(OC)CCC[C@@H]1C
CCC1=C(C)CCC1.CO	290 ± 2	53 ± 2  (loss of methanol)
C=O.CC[C@@H]1CCC[C@@H]1C	361 ± 9	52 ± 2  (loss of formaldehyde)
CCCC/C=C(\CC)OC	496 ± 2	52 ± 2

---

Start: C/C=C(\O)OC(C)CC
C/C=C/C.CCC(=O)O	154 ± 2	-44 ± 2
C=CCC.CCC(=O)O	173 ± 2	-34 ± 2
CC=C=O.CCC(C)O	186 ± 2	64 ± 2
CCC(=O)OC(C)CC	220 ± 2	-112 ± 2  ([1,3] hydrogen shift)
C/C=C/C.CC=C(O)O	282 ± 2	68 ± 2
C/C=C\C.CC=C(O)O	286 ± 2	72 ± 2
CC[C@]1(O)CC[C@@H](C)O1	350 ± 2	-83 ± 2

---

Start: CNC(=O)C1C=N1
[C-]#[N+]CC(=O)NC	172 ± 2	-81 ± 2
CN1C(=O)[C@H]2N[C@H]21	237 ± 2	37 ± 2
CN/C(O)=C1C=N/1	284 ± 2	179 ± 2  ([1,3] hydrogen shift)
C1=CN1.CN=C=O	295 ± 2	231 ± 2

---

Start: C=C(Cl)[Si](C)(F)CN
C=C(F)[Si](C)(Cl)CN	238 ± 2	69 ± 2
C/C(Cl)=[Si](/C)F.C=N	256 ± 2	233 ± 2
C#C[Si](C)(F)CN.Cl	258 ± 2	101 ± 2  (loss of hydrogen chloride)
C[C@]1(Cl)NC[Si@]1(C)F	292 ± 2	4 ± 2

---

Start: C/C(=C/N)N(C)C(C)C
C/N=C(\C)CN.C=CC	224 ± 3	75 ± 3  (loss of propene)
C=CC.CN/C(C)=C\N	295 ± 3	84 ± 3  (loss of propene)
C.CC(C)N(C)C#CN	491 ± 3	167 ± 3  (loss of methane)

---

Start: C#C/C=C(\C=C)C(C)(N)Cl
C#C/C=C(\C=C)C(C)=N.Cl	86 ± 3	55 ± 3  (loss of hydrogen chloride)
CC(N)(Cl)C1=CCC=C=C1	151 ± 3	35 ± 3  (ring closure (ring of 6))
C#C[C@H]1CC=C1[C@](C)(N)Cl	187 ± 3	31 ± 3  (ring closure (ring of 4))
C#CC=C=CC.CC(=N)Cl	282 ± 3	128 ± 3
C[C@](N)(Cl)[C@]12C=C=C[C@H]1C2	292 ± 9	199 ± 9

---

Start: CC/C(C)=N/N=C(\Cl)CO
C=O.Cl.[C-]#[N+]/N=C(\C)CC	226 ± 3	209 ± 3
CC/N=C(/C)Cl.N#CCO	254 ± 4	-14 ± 3
C=O.CC/C(C)=N/N=C\Cl	414 ± 3	99 ± 3  (loss of formaldehyde)

---

Start: Cn1[c-][n+](C)cc1C(=O)O
C[N+]1=C=[N+](C)C(=C([O-])[O-])C1	241 ± 3	154 ± 3  ([1,4] hydrogen shift)
Cn1[c-][n+](C)cc1.O=C=O	268 ± 3	-6 ± 3  (loss of carbon dioxide)
[C-]#[N+]C(C)/C(=N/C)C(=O)O	343 ± 3	63 ± 3
C/N=C1\C=C(C(=O)O)N1C	363 ± 3	103 ± 3  ([1,2] shift of a group)

---

Start: C=C(C)OC(F)NN
C=C(C)O/C=N\N.F	161 ± 2	37 ± 2  (loss of hydrogen fluoride)
C=C(C)O/C=N/N.F	172 ± 2	59 ± 2  (loss of hydrogen fluoride)
CC(C)=O.N/N=C\F	178 ± 2	4 ± 2  (loss of acetone)
C=C(C)O.N/N=C/F	240 ± 2	69 ± 2
C=C(C)O.N/N=C\F	241 ± 2	50 ± 2
CC1(C)OC(F)N1N	312 ± 2	-7 ± 2
C#CC.NNC(O)F	349 ± 2	119 ± 2
C=C=C.NNC(O)F	351 ± 2	124 ± 2